Calculated reaction energies (gas phase, electronic energies; reactants and products apart; ±0.7 kcal/mol)

C/[N:2]=C(/C(F)F)[CH2:1][B:3](O)O>>C[N:2](C(C(F)F)=[CH2:1])[B:3](O)O
broken C1-B3; formed N2-B3
ΔE = -13.5 kcal/mol

O[B:3](O)[CH2:1]/C(=N\[CH3:2])C(F)F>>FC(F)C(N=[CH2:2])=[CH2:1].O[BH:3]O
broken C1-B3, C2-H4; formed B3-H4
ΔE = 34.5 kcal/mol

OB(O)[CH2:1]/C(=N\[CH3:2])C(F)F>>OB(O)/[CH:1]=C(\N=[CH2:2])C(F)F.[H:3][H:4]
broken C1-H3, C2-H4; formed H3-H4
ΔE = 29.8 kcal/mol

BC[NH:3]C.CN/[C:1](C)=[N:2]/O>>BC[N:3](C)[C:1](C)(NC)[NH:2]O
broken N3-H4; formed C1-N3, N2-H4
ΔE = -0.5 kcal/mol

BC[NH:3]C.C[NH:1]/[C:2](C)=N/O>>BC[N:3](C)[C:2](C)([N-]O)[NH2+:1]C
broken N3-H4; formed N1-H4, C2-N3
ΔE = 47.9 kcal/mol

CN/C(C)=N\C[CH:1]([OH:2])[PH2:3]>>CN/C(C)=N\C[CH:1]=[PH:3].[OH2:2]
broken C1-O2, P3-H4; formed O2-H4
ΔE = 14.5 kcal/mol

CN/[C:1](C)=N\[CH2:2][CH:3](O)[PH2:4]>>CN[CH:1](C)N=[CH2:2].O[CH:3]=[PH:4]
broken C2-C3, P4-H5; formed C1-H5
ΔE = 31.6 kcal/mol

CN/C(C)=N\C[CH:1]([OH:2])[PH2:3]>>CN/C(C)=N\C[CH:1]=[O:2].[PH3:3]
broken C1-P3, O2-H4; formed P3-H4
ΔE = 11.6 kcal/mol

CN/[C:1](C)=N\[CH2:2][CH:3](P)[OH:4]>>CN[CH:1](C)N=[CH2:2].P[CH:3]=[O:4]
broken C2-C3, O4-H5; formed C1-H5
ΔE = 29.5 kcal/mol

CN/C([CH3:1])=[N:2]\CC(O)P>>CNC(=[CH2:1])[NH:2]CC(O)P
broken C1-H3; formed N2-H3
ΔE = 6.8 kcal/mol

C/C(=N/[CH2:3]C(O)P)[NH:2][CH3:1]>>CC(/N=[CH:3]/C(O)P)=[NH:2].[CH4:1]
broken C1-N2, C3-H4; formed C1-H4
ΔE = 8.4 kcal/mol

C=C[C@@:1]([C@H](C#N)CSC)([OH:2])[Cl:3]>>C=C[C:1](C(C#N)CSC)=[O:2].[ClH:3]
broken C1-Cl3, O2-H4; formed Cl3-H4
ΔE = 8.1 kcal/mol

C=C[C@@:1](O)([Cl:2])[C@H:3](C#N)CSC>>C=C/[C:1](O)=[C:3](/C#N)CSC.[ClH:2]
broken C1-Cl2, C3-H4; formed Cl2-H4
ΔE = 7.3 kcal/mol

C=C[C@:1](Cl)([OH:2])[C@H:3](C#[N:4])CSC>>C=C[C:1](Cl)=[O:2].CSC[CH:3]=C=[NH:4]
broken C1-C3, O2-H5; formed N4-H5
ΔE = 30.0 kcal/mol

C=C[C@:1](Cl)([OH:2])[C@H:3](C#N)CSC>>C=C/[C:1](Cl)=[C:3](\C#N)CSC.[OH2:2]
broken C1-O2, C3-H4; formed O2-H4
ΔE = 8.8 kcal/mol

CSC[C@@H](C#N)[C@](Cl)([CH:2]=[CH2:1])[OH:3]>>CSC[C@@H](C#N)[C@]1(Cl)[C@@H:2]([CH3:1])[O:3]1
broken O3-H4; formed C1-H4, C2-O3
ΔE = 9.2 kcal/mol

C=[CH:1][C@@:2](Cl)([C@H](C#N)CSC)[OH:3]>>C=[C:1]=[C:2](Cl)C(C#N)CSC.[OH2:3]
broken C1-H4, C2-O3; formed O3-H4
ΔE = 29.5 kcal/mol